Computed barriers and reaction energies (electronic energies, gas phase; relative to separate molecules; products apart, ions in contact; closed-shell steps only)

C[C:1]1(C(=O)Br)N[S:2]1 → C/[C:1](=[NH+]\[S-:2])C(=O)Br (ring opening): broken C1-S2; Ea = 41.3 ± 2.1 kcal/mol; energy change -5.9 ± 0.5 kcal/mol

C[C:1]1([C:2](=O)[Br:3])[NH:4][S:5]1 → C[C:1](=[NH:4])[S:5][Br:3].[O+]#[C-:2] (loss of carbon monoxide): broken C1-C2, C2-Br3, N4-S5; formed Br3-S5; Ea = 42.6 ± 0.5 kcal/mol; energy change -11.3 ± 0.5 kcal/mol

C[C:1]1([C:2](=O)Br)[NH:3][S:4]1 → C[C:1](=[NH:3])[S:4][C:2](=O)Br (rearrangement): broken C1-C2, N3-S4; formed C2-S4; Ea = 55.1 ± 2.1 kcal/mol; energy change -17.5 ± 0.5 kcal/mol

C[C:1]1([C:2](=O)[Br:3])S[NH:4]1 → C[C:1]1([Br:3])S[NH:4][C:2]1=O (rearrangement): broken C1-N4, C2-Br3; formed C1-Br3, C2-N4; Ea = 60.1 ± 0.5 kcal/mol; energy change -6.2 ± 0.5 kcal/mol

O=C(Br)[C:2]1([CH3:1])[NH:3][S:4]1 → O=C(Br)[C:2](=[CH2:1])[NH2+:3][S-:4] (rearrangement): broken C1-H5, C2-S4; formed N3-H5; Ea = 77.1 ± 0.5 kcal/mol; energy change 20.2 ± 0.5 kcal/mol


CO[O:1][N:2](C#N)[CH3:3] → CO[OH:1].N#C[N:2]=[CH2:3] (fragmentation): broken O1-N2, C3-H4; formed O1-H4; Ea = 33.8 ± 2.1 kcal/mol; energy change -14.3 ± 0.5 kcal/mol


C[C:2]#CCC([O-])=[NH:1] → C[C:2]1=[C-]CC(=O)[NH:1]1 (ring closure (ring of 5)): formed N1-C2; Ea = 22.2 ± 0.5 kcal/mol; energy change 5.8 ± 0.5 kcal/mol

[O-]C(CC#C[CH3:2])=[NH:1] → O=C(CC#C[CH2-:2])[NH2:1] ([1,6] hydrogen shift): broken C2-H3; formed N1-H3; Ea = 29.3 ± 0.5 kcal/mol; energy change 12.7 ± 0.5 kcal/mol

CC#C[CH2:1]C(=N)[O-:2] → C[C-]=C=[CH:1]C(=N)[OH:2] ([1,3] hydrogen shift): broken C1-H3; formed O2-H3; Ea = 45.2 ± 0.5 kcal/mol; energy change 14.8 ± 0.5 kcal/mol

CC#C[CH2:1][C:2]([O-])=[NH:3] → CC#C[CH3:1].[O-][C:2]#[N:3] (fragmentation): broken C1-C2, N3-H4; formed C1-H4; Ea = 45.5 ± 0.5 kcal/mol; energy change -11.4 ± 0.5 kcal/mol

CC#C[CH2:1]C([O-])=[NH:2] → CC#C/[CH:1]=C(\[O-])[NH2:2] ([1,3] hydrogen shift): broken C1-H3; formed N2-H3; Ea = 45.8 ± 0.5 kcal/mol; energy change 2.7 ± 0.5 kcal/mol


FCC1C[SiH2:1]1.S=CCO[N:3]=[CH2:2] → FC[C@@H]1C[Si@H:1]1[N:3](OCC=S)[CH3:2] (addition): broken Si1-H4; formed Si1-N3, H4-C2; Ea = 44.3 ± 0.8 kcal/mol; energy change -27.0 ± 0.8 kcal/mol